Isomers, calculated energies in kJ/mol (gas phase, no zero-point energy; best shapes found; from a machine-learned potential, ±3 kJ/mol)

C[C@@H]1N=C[Si](C)(C)[C@H]1C  0
C[C@@H]1N=C[Si](C)(C)[C@@H]1C  5
CC1CCN=C[Si]1(C)C  8
C[C@@H]1C=C[C@@H](N)[Si]1(C)C  9
C[C@@H]1C(=N)[Si](C)(C)[C@H]1C  48
C=CC(C)[Si](C)(C)C=N  68
C/C=C\CNC=[Si](C)C  212